Calculated reactions, lowest barriers found (gas phase, electronic energies; products apart; machine-learned potential, ±3 kJ/mol)

From N=N/C(CF)=N/OCO
- C=O.N=N/C(CF)=N/O: energy change 70 kJ/mol; activation energy 229 kJ/mol